Ring closure (ring of 5): 4 computed examples (electronic energies, gas phase; closed-shell steps only; machine-learned potential, ±0.7 kcal/mol)

(barrier, reaction energy; kcal/mol)
C=[O+]Cc1ccc(C#N)cc1 → N#CC1=CC2COCC2=C[CH+]1: 18.0, 9.5
CC(N)C(=S)C=N → CC1[NH2+]NC=C1[S-]: 55.3, 46.1
C=N/C(O)=C(\N)C(C)/C=C/O → CC(/C=C/O)[C-]1[NH2+]CN=C1O: 29.8, 20.9
C[C@H](C=S)[C@@H](O)CN → C[C@H]1[C@@H](O)C[NH2+][C@@H]1[S-]: 11.0, 7.5